Lowest calculated barriers found (electronic energies, gas phase; relative to separate molecules; from a machine-learned potential)

{"reactant": "C=P.COCc1ccccc1", "reactions_kcal_mol": [{"product": "COCC1=C[C@@H]2C=C[C@H]1CP2", "reaction_energy": -8.5, "barrier": 18.1, "error": 0.8, "type": "[4+2] cycloaddition"}, {"product": "COC[C@]12C=C[C@H](C=C1)PC2", "reaction_energy": -7.5, "barrier": 18.4, "error": 0.8, "type": "[4+2] cycloaddition"}, {"product": "COCC1=C[C@@H]2C=C[C@H]1PC2", "reaction_energy": -7.9, "barrier": 18.9, "error": 0.8, "type": "[4+2] cycloaddition"}, {"product": "CO/C=C1/C=CC=CC1CP", "reaction_energy": 0.9, "barrier": 31.6, "error": 0.8, "type": "addition"}, {"product": "C=PC1CC=CC=C1COC", "reaction_energy": 5.8, "barrier": 44.5, "error": 0.8, "type": "addition"}, {"product": "C=PC1C=CC=C(COC)C1", "reaction_energy": 6.0, "barrier": 51.5, "error": 0.9, "type": "addition"}, {"product": "C=PC1(COC)C=CC=CC1", "reaction_energy": 8.3, "barrier": 56.9, "error": 0.9, "type": "addition"}]}

{"reactant": "C=P.COCP(C)C", "reactions_kcal_mol": [{"product": "COPCCP(C)C", "reaction_energy": -43.6, "barrier": 51.3, "error": 2.1}, {"product": "CCPOCP(C)C", "reaction_energy": -44.1, "barrier": 56.5, "error": 0.6}, {"product": "COCP(C)CPC", "reaction_energy": -28.8, "barrier": 72.8, "error": 0.6, "type": "addition"}]}